Calculated relative energies of isomers, kJ/mol (gas phase, no zero-point energy; best shapes found; ±2 kJ/mol)

isomer,energy
C=C1C=NNCO1,0
C=NNC1CC1=O,143
C=NNC1C=C1O,212
C1=C2OCNNC12,257

---

isomer,energy
CCC(C)OC(C)=O,0
CCC(C)OCC=O,131
CC[C@H](C)O[C@@H]1CO1,193

---

isomer,energy
CC1=CCSC[SiH2]1,0
CC1=C([SiH3])CSC1,20
CC#CCS[SiH2]C,50
C=C=C(C)SC[SiH3],153
CC#CCSC[SiH3],158

---

isomer,energy
C[C@](F)(S)[C@H](Br)C=O,0
C[C@]1(F)S[C@]1(Br)CO,33
CO[C@]1(Br)S[C@]1(C)F,72
C[C@](F)(S)[C@@]1(Br)CO1,86